Partners for CCN=C=O: lowest calculated barriers found (gas phase, electronic energies; relative to separate molecules; machine-learned potential, ±0.6 kcal/mol)

| partner | products | barrier (kcal/mol) | reaction energy (kcal/mol) |
|---|---|---|---|
| hydroxyborane | CCN(BO)C=O | 10.4 | -48.7 |
| formonitrile oxide | CC/N=c1/ocno1 | 28.0 | -24.4 |
| dimethylamine | CC/N=C(/O)N(C)C | 31.9 | -5.4 |
| pyrrole | CCN1C(=O)[C@H]2C=C[C@@H]1N2 | 37.6 | +11.7 |
| imidazole | CCN1C(=O)[C@H]2N=C[C@@H]1N2 | 43.9 | +14.1 |